Lowest calculated barriers found (gas phase, no zero-point energy; products apart; closed-shell steps only; machine-learned potential)

Reactant: C[C@H]1[C@@H]2NC(=O)[C@]12O
Product: CC1C=[NH+]C([O-])=C1O
Barrier: 1.01 ± 0.09 eV
Reaction energy: 0.00 ± 0.03 eV

Reactant: C[C@H]1[C@@H]2NC(=O)[C@]12O
Product: CC(C=N)C(O)=C=O
Barrier: 1.29 ± 0.02 eV
Reaction energy: +0.09 ± 0.02 eV

Reactant: C[C@H]1[C@@H]2NC(=O)[C@]12O
Product: C[C@H]1[C@@H]2N=C(O)[C@]12O
Barrier: 2.95 ± 0.02 eV
Reaction energy: +0.90 ± 0.02 eV

Reactant: C[C@H]1[C@@H]2NC(=O)[C@]12O
Product: C[C@H]1C=NC(=O)[C@H]1O
Barrier: 3.83 ± 0.02 eV
Reaction energy: -1.26 ± 0.02 eV

Reactant: CC12COC(=C(NCl)O1)C2
Product: C[C@]12CO[C@H](C1)/C(=N/Cl)O2
Barrier: 0.70 ± 0.03 eV
Reaction energy: -2.88 ± 0.03 eV

Reactant: CC12COC(=C(NCl)O1)C2
Product: C[C@]12CC(=O)[C@](NCl)(C1)O2
Barrier: 1.02 ± 0.09 eV
Reaction energy: -2.29 ± 0.03 eV

Reactant: COC1CN(C)/C1=N/N
Product: CN1C=C/C1=N\N.CO
Barrier: 3.69 ± 0.03 eV
Reaction energy: +1.13 ± 0.03 eV